Isomers by computed energy, kcal/mol (electronic energies, gas phase; best shapes found)

CC1(C)SC1(C)C < CC1CSC1(C)C < C=C(C)C(C)(C)S < C=C(C)C(C)CS < CC1(C)CC1(C)S
0.0, 2.3 ± 0.5, 6.2 ± 0.5, 7.2 ± 0.5, 13.1 ± 0.5

---

N=C/C(=N/Br)N(O)N=S < ON(N=S)C1=NNC1Br < ON(N=S)C1=CNN1Br < ON(N=S)C1=[N+](Br)[N-]C1
0.0, 9.3 ± 0.7, 37.4 ± 0.7, 55.7 ± 0.7

---

COC(F)NCC=S < CO[C@H](F)S[C@@H]1CN1 < [CH2-]/[NH+]=C/SC(F)OC
0.0, 16.0 ± 0.6, 32.6 ± 0.6

---

CC(=O)P/C=C(\C)CO < CC(=O)/P=C/C(C)CO < CC(=O)/P=C\C(C)CO < CCCO/C=P/C(C)=O < CC(=O)P[C@H]1OC[C@@H]1C < C[C@H]1CO[C@@H]1P1O[C@H]1C < C/C(O)=P\[C@H]1OC[C@@H]1C
0.0, 1.6 ± 0.6, 2.8 ± 0.6, 4.6 ± 0.6, 10.3 ± 0.6, 16.9 ± 0.6, 19.3 ± 0.6

---

CC(=O)/C(S)=C/O < CC(=O)C(=S)CO < C=C(O)/C(S)=C/O < C[C@]1(O)C(=S)[C@H]1O
0.0, 8.8 ± 0.5, 13.5 ± 0.5, 42.0 ± 0.5

---

O=NC1=CSCCC1 < C=CCC(C=S)N=O < [O-]/N=C1\CCC=[S+]C1 < O[N-]C1=CCC[S+]=C1
0.0, 32.7 ± 0.6, 40.1 ± 2.1, 40.3 ± 2.1